Isomers, calculated energies in kJ/mol (gas phase, no zero-point energy; best shapes found; machine-learned potential, ±2 kJ/mol)

isomer,energy
C=C1N=C(F)CC1C,0
CC1=NC(F)=CC1C,9
C#CC(C)CC(=N)F,122
C=C(F)/N=C1/CC1C,179

---

isomer,energy
C=C(C=C=C(N)C=N)CS,0
CC1(C#C/C(N)=C\N)CS1,2
C=C(C#C/C(N)=C\N)CS,10